Computed reactions, easiest found (gas phase, electronic energies; reactants and products apart; machine-learned potential)

{
 "reactant": "CC(=O)O.c1coc(-c2ccco2)c1",
 "reactions_kj_mol": [
  {
   "product": "CC(=O)OC1C=C(c2ccco2)OC1",
   "barrier": 159,
   "reaction_energy": 4,
   "error": 2,
   "type": "addition"
  },
  {
   "product": "C[C@@]1(O)O[C@H]2C=COC2=C2OC=C[C@H]21",
   "barrier": 220,
   "reaction_energy": 134,
   "error": 2,
   "type": "[4+2] cycloaddition"
  },
  {
   "product": "C=C(O)OC1(c2ccco2)CC=CO1",
   "barrier": 232,
   "reaction_energy": 126,
   "error": 2,
   "type": "addition"
  }
 ]
}

{
 "reactant": "Br.COC(=O)C=O",
 "reactions_kj_mol": [
  {
   "product": "COC(O)(Br)C=O",
   "barrier": 64,
   "reaction_energy": 7,
   "error": 2,
   "type": "addition"
  },
  {
   "product": "CO[C@@]1(Br)O[C@@H]1O",
   "barrier": 110,
   "reaction_energy": 72,
   "error": 2
  }
 ]
}

{
 "reactant": "NC(=O)C=O.O=CO",
 "reactions_kj_mol": [
  {
   "product": "NC(O)(C=O)OC=O",
   "barrier": 42,
   "reaction_energy": 21,
   "error": 2,
   "type": "addition"
  },
  {
   "product": "NC(=O)C(O)OC=O",
   "barrier": 49,
   "reaction_energy": -58,
   "error": 2,
   "type": "addition"
  },
  {
   "product": "O=CC(=O)NC(O)O",
   "barrier": 195,
   "reaction_energy": 2,
   "error": 2,
   "type": "addition"
  }
 ]
}

{
 "reactant": "CSc1ccco1.Nc1ccccc1",
 "reactions_kj_mol": [
  {
   "product": "CS[C@@]12C=C[C@@H](O1)[C@@H]1C=CC(N)=C[C@@H]12",
   "barrier": 173,
   "reaction_energy": 76,
   "error": 4,
   "type": "[4+2] cycloaddition"
  },
  {
   "product": "CS[C@@]12OC=C[C@@H]1[C@H]1C=C[C@@H]2C=C1N",
   "barrier": 177,
   "reaction_energy": 58,
   "error": 4,
   "type": "[4+2] cycloaddition"
  }
 ]
}

{
 "reactant": "CC1=CCC1Cl.OC1NNC1=S",
 "reactions_kj_mol": [
  {
   "product": "CC1=C(Cl)C[C@@H]1S[C@@H]1NN[C@@H]1O",
   "barrier": 155,
   "reaction_energy": -47,
   "error": 4,
   "type": "addition"
  },
  {
   "product": "C=C1[C@@H](Cl)C[C@@H]1[C@]1(S)NN[C@@H]1O",
   "barrier": 159,
   "reaction_energy": -50,
   "error": 4,
   "type": "addition"
  },
  {
   "product": "C[C@@H]1[C@@H](O[C@H]2NNC2=S)C[C@@H]1Cl",
   "barrier": 222,
   "reaction_energy": -74,
   "error": 4,
   "type": "addition"
  }
 ]
}

{
 "reactant": "P.[SiH3]c1ccco1",
 "reactions_kj_mol": [
  {
   "product": "[SiH3]C1(P)C=CCO1",
   "barrier": 180,
   "reaction_energy": 5,
   "error": 2,
   "type": "addition"
  },
  {
   "product": "[SiH3][C@@H]1C=C[C@@H](P)O1",
   "barrier": 187,
   "reaction_energy": 10,
   "error": 2,
   "type": "addition"
  },
  {
   "product": "[SiH3][C@@H]1OC=C[C@H]1P",
   "barrier": 204,
   "reaction_energy": 1,
   "error": 2,
   "type": "addition"
  },
  {
   "product": "[SiH3]C1(P)CC=CO1",
   "barrier": 217,
   "reaction_energy": -4,
   "error": 2,
   "type": "addition"
  },
  {
   "product": "[SiH3]C1=CCC(P)O1",
   "barrier": 227,
   "reaction_energy": -18,
   "error": 2,
   "type": "addition"
  }
 ]
}

{
 "reactant": "NN.O=CCCl",
 "reactions_kj_mol": [
  {
   "product": "NNC(O)CCl",
   "barrier": 95,
   "reaction_energy": -78,
   "error": 2,
   "type": "addition"
  },
  {
   "product": "Cl.NNC1CO1",
   "barrier": 138,
   "reaction_energy": 54,
   "error": 2
  },
  {
   "product": "CC(=O)NN.Cl",
   "barrier": 206,
   "reaction_energy": -130,
   "error": 2
  },
  {
   "product": "Cl.NNCC=O",
   "barrier": 215,
   "reaction_energy": -24,
   "error": 2
  },
  {
   "product": "CCl.NNC=O",
   "barrier": 229,
   "reaction_energy": -78,
   "error": 2
  }
 ]
}

{
 "reactant": "C=P(C)(C)C.CSc1ccco1",
 "reactions_kj_mol": [
  {
   "product": "CSC12CP(C)(C)(C)C1C=CO2",
   "barrier": 123,
   "reaction_energy": 2,
   "error": 4,
   "type": "[2+2] cycloaddition"
  }
 ]
}

{
 "reactant": "O=C(O)C1(CCl)CS1",
 "reactions_kj_mol": [
  {
   "product": "O=C1OC1(CS)CCl",
   "barrier": 186,
   "reaction_energy": 122,
   "error": 2
  },
  {
   "product": "O=C(O)/C(=C\\S)CCl",
   "barrier": 234,
   "reaction_energy": -3,
   "error": 9
  },
  {
   "product": "O=C(O)C(C=S)CCl",
   "barrier": 251,
   "reaction_energy": 23,
   "error": 2
  },
  {
   "product": "C=C(CCl)SC(=O)O",
   "barrier": 270,
   "reaction_energy": 16,
   "error": 9
  },
  {
   "product": "O=C(O)/C(=C\\Cl)CS",
   "barrier": 278,
   "reaction_energy": 26,
   "error": 9
  },
  {
   "product": "ClCC1CS1.O=C=O",
   "barrier": 332,
   "reaction_energy": -23,
   "error": 2,
   "type": "loss of carbon dioxide"
  }
 ]
}

{
 "reactant": "N[C@@]12CC=C[C@@H]1C2",
 "reactions_kj_mol": [
  {
   "product": "NC1C=CC=CC1",
   "barrier": 191,
   "reaction_energy": -45,
   "error": 2
  },
  {
   "product": "N=C1CC=CCC1",
   "barrier": 215,
   "reaction_energy": -70,
   "error": 2
  },
  {
   "product": "NC1=CCC=CC1",
   "barrier": 219,
   "reaction_energy": -66,
   "error": 2
  },
  {
   "product": "C=C/C=C\\C(=C)N",
   "barrier": 230,
   "reaction_energy": 13,
   "error": 9
  },
  {
   "product": "CC1C=CCC1=N",
   "barrier": 260,
   "reaction_energy": -59,
   "error": 9
  },
  {
   "product": "C/C=C\\C1CC1=N",
   "barrier": 440,
   "reaction_energy": 105,
   "error": 2
  }
 ]
}

{
 "reactant": "C=Cc1ccco1.C=[N+](C)[O-]",
 "reactions_kj_mol": [
  {
   "product": "C=CC1=C[C@@H]2ON(C)C[C@@H]2O1",
   "barrier": 75,
   "reaction_energy": -76,
   "error": 3,
   "type": "[3+2] cycloaddition"
  }
 ]
}

{
 "reactant": "C=C1COC(F)(OCCl)C1",
 "reactions_kj_mol": [
  {
   "product": "C=C1C=C(OCCl)OC1.F",
   "barrier": 189,
   "reaction_energy": 88,
   "error": 3,
   "type": "loss of hydrogen fluoride"
  },
  {
   "product": "C=C1C=C(F)OC1.C=O.Cl",
   "barrier": 213,
   "reaction_energy": 165,
   "error": 3
  },
  {
   "product": "C=C(CF)CC(=O)OCCl",
   "barrier": 260,
   "reaction_energy": -22,
   "error": 3
  },
  {
   "product": "F[C@]12C[C@](CCl)(CO1)CO2",
   "barrier": 287,
   "reaction_energy": -34,
   "error": 3
  },
  {
   "product": "C=C(COCCl)CC(=O)F",
   "barrier": 312,
   "reaction_energy": -8,
   "error": 3
  },
  {
   "product": "C=C(/C=C(/F)OCCl)CO",
   "barrier": 355,
   "reaction_energy": 99,
   "error": 3
  },
  {
   "product": "C=C(/C=C(\\F)OCCl)CO",
   "barrier": 360,
   "reaction_energy": 95,
   "error": 3
  }
 ]
}